Computed reactions and their energies (gas phase, no zero-point energy; reactants and products apart)

CC/C(=N/C)C(C)=S

| product | reaction energy (kJ/mol) | kind |
|---|---|---|
| C=N/C(CC)=C(/C)S | 16 ± 2 | [1,5] hydrogen shift |
| C=N[C@]1(CC)S[C@H]1C | -7 ± 2 |  |
| C=C(S)/C(CC)=N\C | 14 ± 2 | [1,3] hydrogen shift |
| C/C=C(/NC)C(C)=S | 7 ± 2 | [1,3] hydrogen shift |

CCC1(O)C=C1N=C=C=O

| product | reaction energy (kJ/mol) | kind |
|---|---|---|
| CC/C(O)=C\C#[N+]C#C[O-] | -166 ± 3 | ring opening |
| CC/C(O)=C/C#[N+]C#C[O-] | -171 ± 3 | ring opening |
| C=C(N=C=C=O)C(=O)CC | -179 ± 3 |  |

CC[C@H](O)N[C@H](C)F

| product | reaction energy (kJ/mol) | kind |
|---|---|---|
| CC(N)F.CCC=O | 52 ± 2 |  |
| C/C=N/C(O)CC.F | 65 ± 2 | loss of hydrogen fluoride |
| CC/C=N/C(C)F.O | 55 ± 2 | loss of water |
| C/C=C/NC(C)F.O | 67 ± 2 | loss of water |
| CC.CC(F)NC=O | 12 ± 2 | loss of ethane |

CCCC(=O)C#CF

| product | reaction energy (kJ/mol) | kind |
|---|---|---|
| C=CC.O=C=C=CF | 35 ± 2 | loss of propene |
| CCCC#CC(=O)F | -131 ± 2 | [1,3] shift of a group |
| CC/C=C(/O)C#CF | 38 ± 2 | [1,3] hydrogen shift |
| OC1=C=C(F)CCC1 | -45 ± 2 |  |

CON(C)C=O.O=C=CCCCl

| product | reaction energy (kJ/mol) | kind |
|---|---|---|
| C/N=C\OC(CCCl)C(=O)OC | -239 ± 4 |  |
| CON(C)COC(=O)/C=C/CCl | -69 ± 4 | addition |

C/N=C/OC=S.C=CCN(C)F

| product | reaction energy (kJ/mol) | kind |
|---|---|---|
| C/N=C/OC(S)C/C=C/N(C)F | -88 ± 4 | addition |
| C=NC(CCCN(C)F)OC=S | -91 ± 4 | addition |
| C=N[C@H](OC=S)[C@@H](C)CN(C)F | -108 ± 4 | addition |
| C=N[C@H](OC=S)[C@H](C)CN(C)F | -104 ± 4 | addition |
| CN(F)/C=C\CN(C)COC=S | -38 ± 4 | addition |

CCC(O)C#CC1(C)OO1

| product | reaction energy (kJ/mol) | kind |
|---|---|---|
| CCC(O)C#CC(=O)OC | -310 ± 2 |  |
| C=C(C#CC(O)CC)OO | 8 ± 2 |  |
| CCC(O)=C=C=C(C)OO | 15 ± 2 |  |
| C/C=C/C#CC1(C)OO1.O | 33 ± 2 | loss of water |

C=C1C(C(O)=C=O)=CSC1N

| product | reaction energy (kJ/mol) | kind |
|---|---|---|
| NC1[S+]=CC2=C1CC([O-])=C2O | 24 ± 9 | ring closure (ring of 5) |
| C=C(C=N)/C(=C\S)C(O)=C=O | 65 ± 3 |  |
| NC1SCC2=C1CC(=O)C2=O | -150 ± 3 |  |
| C=C(C=N)C(C=S)C(O)=C=O | 92 ± 3 |  |